Loss of ketene, calculated reaction energy (electronic energies, gas phase; products apart; closed-shell steps only)

(reaction energy; kcal/mol)
- C=C(OC)OC#CSS → C=C=O.CC(=C=O)SS: -37.3 ± 0.6
- C#CO[C@@H](C)[C@H](C)N=S → C=C=O.C=CC(C)N=S: -14.2 ± 2.1
- CC(=O)C1(C)COCN=C1S → C=C=O.CC1=C(S)NCOC1: 32.0 ± 0.8
- C=C(O)/N=C1\OCC1=O → C=C=O.N=C1OCC1=O: 14.8 ± 0.6
- C#CO[C@@H](C)[C@H](C)N=S → C/C=C(\C)N=S.C=C=O: -23.6 ± 2.1